[R]c1ccccn1 with hydrogen bromide (addition): calculated barriers for 12 substituents R (gas phase, electronic energies; relative to separate molecules; closed-shell steps only; lowest routes found; from a machine-learned potential, ±0.8 kcal/mol)

R = dimethylphosphino: Br.CP(C)c1ccccn1 → CP(C)[C@@H]1N=CC=C[C@H]1Br

barrier, reaction energy (kcal/mol)
R = trimethylsilyl, 36.4, 10.4
R = dimethylphosphino, 45.1, 11.5
R = dihydroxyboryl, 46.1, 15.0
R = isopropyl, 49.4, 15.1
R = difluoromethyl, 50.8, 12.7
R = chloromethyl, 51.7, 12.3
R = methylsulfonyl, 52.5, 10.4
R = 2-hydroxyethyl, 53.3, 14.6
R = methylthio, 53.6, 16.0
R = cyano, 55.4, 15.3
R = dimethylamino, 59.2, 21.2
R = methoxy, 61.2, 21.2